Lowest calculated barriers found (electronic energies, gas phase; relative to separate molecules; products apart, ions in contact; closed-shell steps only; machine-learned potential)

C/C(=C/O)C(C)C(Cl)=C=S
→ C[C@@H]1[C@]2(C)[C@H](O)C(=S)[C@]12Cl: barrier 21 ± 1 kcal/mol; energy change 1 ± 1 kcal/mol
→ C[C@@H]1[C@@H](Cl)C(=S)[C@]1(C)C=O: barrier 29 ± 1 kcal/mol; energy change -14 ± 1 kcal/mol
→ C[C@@H]1[C@](C)(C=O)[C@]1(Cl)C=S: barrier 36 ± 1 kcal/mol; energy change -5 ± 1 kcal/mol
→ C/C=C(/C)C(O)SC#CCl: barrier 39 ± 1 kcal/mol; energy change 21 ± 1 kcal/mol  ([3,3] sigmatropic shift)

C=CC/C=C\Br.O=C1C/C1=C\O
→ C[C@@H](C/C=C\Br)[C@@]1(C=O)CC1=O: barrier 26 ± 1 kcal/mol; energy change -42 ± 1 kcal/mol  (addition)
→ O/C=C1\CC1(O)C/C=C/C=C\Br: barrier 28 ± 1 kcal/mol; energy change -28 ± 1 kcal/mol  (addition)
→ C=CC[C@@H](CBr)[C@]1(C=O)CC1=O: barrier 30 ± 1 kcal/mol; energy change -41 ± 1 kcal/mol  (addition)
→ C=CCC[C@@H](Br)[C@@]1(C=O)CC1=O: barrier 32 ± 1 kcal/mol; energy change -41 ± 1 kcal/mol  (addition)
→ O=C1C=C1C(O)CCC/C=C\Br: barrier 34 ± 1 kcal/mol; energy change -28 ± 1 kcal/mol  (addition)
→ CC(C/C=C\Br)O/C=C1\CC1=O: barrier 47 ± 1 kcal/mol; energy change -20 ± 1 kcal/mol  (addition)

C#CC(CBr)C(=C)C#N
→ C=C=C=NC=C=CCBr: barrier 60 ± 1 kcal/mol; energy change 42 ± 1 kcal/mol  ([3,3] sigmatropic shift)
→ Br.C#CC(=C)C(=C)C#N: barrier 62 ± 1 kcal/mol; energy change 13 ± 1 kcal/mol  (loss of hydrogen bromide)
→ N#CC1=C(CBr)C=CC1: barrier 68 ± 1 kcal/mol; energy change -41 ± 1 kcal/mol
→ C#CC#N.C=C=CCBr: barrier 74 ± 1 kcal/mol; energy change 38 ± 1 kcal/mol
→ C#C/C=C\Br.C=C=C=N: barrier 80 ± 1 kcal/mol; energy change 63 ± 1 kcal/mol
→ C=C1C=C(C#N)C1CBr: barrier 96 ± 2 kcal/mol; energy change -10 ± 1 kcal/mol

CC#COCl.O=C1ON2CNN12
→ CC(=C=O)OC1(Cl)ON2CNN21: barrier 11 ± 2 kcal/mol; energy change -56 ± 1 kcal/mol
→ CC=C=O.O=C1ON2CN=[N+]12.[Cl-]: barrier 15 ± 2 kcal/mol; energy change -7 ± 2 kcal/mol  (loss of chloride)